Isomers by computed energy, kcal/mol (gas phase, electronic energies; best shapes found; machine-learned potential, ±0.6 kcal/mol)

| isomer | energy |
|---|---|
| C[C@H]1O[C@@](C)(CCl)CP1 | 0.0 |
| C[C@H]1O[C@@](C)(Cl)CCP1 | 0.2 |
| C/C=P/CC(C)(O)CCl | 10.0 |
| C/C=P\CC(C)(O)CCl | 11.3 |
| C=CPCC(C)(O)CCl | 13.0 |
| C/C(=C\PC(C)O)CCl | 14.7 |
| C=C(CCl)CPC(C)O | 16.7 |

| isomer | energy |
|---|---|
| Cc1[nH]nc(Br)c1C | 0.0 |
| Cc1n[nH]c(Br)c1C | 0.8 |
| CC1=C(C)C(Br)N=N1 | 24.9 |
| C=C1NNC(Br)=C1C | 31.5 |
| C=C=NN/C(Br)=C/C | 61.7 |